Calculated reactions, lowest barriers found (gas phase, electronic energies; relative to separate molecules; products apart, ions in contact; closed-shell steps only)

Start: CC1(C)CNCS1
1. C=NCC(C)(C)S; Ea = 2.19 ± 0.02 eV, ΔE 0.61 ± 0.02 eV
2. C=C(C)CNCS; Ea = 2.95 ± 0.02 eV, ΔE 0.92 ± 0.02 eV
3. CC1(C)CN[C]S1.[H][H]; Ea = 3.53 ± 0.02 eV, ΔE 2.15 ± 0.02 eV
4. CC1CNCSC1; Ea = 4.03 ± 0.02 eV, ΔE 0.05 ± 0.02 eV
5. C=NCSC(C)C; Ea = 4.29 ± 0.02 eV, ΔE 0.80 ± 0.02 eV

Start: C=CN(C)C.CC(=O)NC(N)=O
1. CC(=O)/N=C(/N)[O-].CC=[N+](C)C; Ea = 1.26 ± 0.04 eV, ΔE 0.67 ± 0.04 eV
2. C=C(NC(N)=O)OC(C)N(C)C; Ea = 1.69 ± 0.04 eV, ΔE 0.48 ± 0.04 eV
3. C=CN(C)CC(C)(O)NC(N)=O; Ea = 3.94 ± 0.04 eV, ΔE -0.04 ± 0.04 eV

Start: CC(N)=O.O=CO
1. CC(N)(O)OC=O; Ea = 0.39 ± 0.02 eV, ΔE 0.10 ± 0.02 eV
2. CC(=N)OC(O)O; Ea = 0.87 ± 0.02 eV, ΔE 0.39 ± 0.02 eV
3. C=C(N)OC(O)O; Ea = 1.83 ± 0.02 eV, ΔE 1.07 ± 0.02 eV

Start: C=CO.CC(=O)Nc1ccc(F)cc1
1. CC(=O)/N=C1\C=CC(F)=C[C@@H]1[C@H](C)O; Ea = 1.89 ± 0.04 eV, ΔE 0.33 ± 0.04 eV

Start: C=CC1=NOSC1=O.SC1=C2CN2O1
1. C[C@@H](c1nosc1=O)[C@@]12CN1OC2=S; Ea = 0.27 ± 0.04 eV, ΔE -3.46 ± 0.04 eV

Start: CN=C=C(F)CCN
1. C[N-]C1=C(F)CC[NH2+]1; Ea = 1.03 ± 0.02 eV, ΔE 0.73 ± 0.02 eV
2. C=C(F)/C=N\C.C=N; Ea = 2.25 ± 0.02 eV, ΔE 0.48 ± 0.02 eV
3. C=NC#CCCN.F; Ea = 3.49 ± 0.03 eV, ΔE 0.63 ± 0.02 eV

Start: CC(=O)N[N+](=O)[O-].[SiH4]
1. CC(N[N+](=O)[O-])O[SiH3]; Ea = 1.81 ± 0.03 eV, ΔE -1.49 ± 0.02 eV
2. CC=O.O=[N+]([O-])N[SiH3]; Ea = 2.07 ± 0.02 eV, ΔE -0.59 ± 0.02 eV

Start: CC/C(N)=N/F.CN1[SiH2]C1=O
1. CC/C(=N/F)N[SiH2]N(C)C=O; Ea = 0.73 ± 0.04 eV, ΔE -2.85 ± 0.03 eV